Easiest reactions found, calculated (electronic energies, gas phase)

Reactant: CC12CC(N)=C1CS2
Product: CC1=C(CS)C(=N)C1
Barrier: 19 ± 1 kcal/mol
Reaction energy: -22 ± 1 kcal/mol

Reactant: CC12CC(N)=C1CS2
Product: C=C1C(=[NH2+])CC1(C)[S-]
Barrier: 23 ± 2 kcal/mol
Reaction energy: +20 ± 2 kcal/mol

Reactant: CC12CC(N)=C1CS2
Product: C=C(N)C1=C(C)SC1
Barrier: 24 ± 1 kcal/mol
Reaction energy: -28 ± 1 kcal/mol